Calculated reaction energies (gas phase, no zero-point energy; relative to the pair in contact; products in contact; ±0.8 kcal/mol)

Reactions of CC(Cl)Cc1ccccc1.[F-]
- C/C=C/c1ccccc1.F.[Cl-]: reaction energy -15.6 kcal/mol  (loss of chloride)
- C=CCl.F.[CH2-]c1ccccc1: reaction energy +54.6 kcal/mol  (loss of hydrogen fluoride)
- C[CH-]Cl.FCc1ccccc1: reaction energy +57.9 kcal/mol  (substitution at carbon)
- CF.Cl[CH-]Cc1ccccc1: reaction energy +57.6 kcal/mol  (substitution at carbon)